Computed reactions and their energies (electronic energies, gas phase; products apart; closed-shell steps only; from a machine-learned potential, ±0.7 kcal/mol)

reactant: C[NH:1]/C(=N/N=C(\F)NN)[OH:2]
product: C[NH2+:1]/C(=N/N=C(\F)NN)[O-:2]
bonds: broken O2-H3; formed N1-H3
reaction energy: +20.8 kcal/mol

reactant: C[NH:1]/C(O)=[N:2]/N=C(\F)NN
product: C/[N:1]=C(\O)[NH:2]/N=C(\F)NN
bonds: broken N1-H3; formed N2-H3
reaction energy: +9.2 kcal/mol

reactant: CN/C(O)=N/N=[C:1](\[F:2])[NH:3]N
product: CN/C(O)=N/N=[C:1]=[N:3]N.[FH:2]
bonds: broken C1-F2, N3-H4; formed F2-H4
reaction energy: +24.7 kcal/mol

reactant: C[NH:1]/[C:2](=N/N=C(\F)NN)[OH:3]
product: C[N:1]=[C:2]=N/N=C(\F)NN.[OH2:3]
bonds: broken N1-H4, C2-O3; formed O3-H4
reaction energy: +34.0 kcal/mol

reactant: C[C@H]1[C@H:1]2[C:2](=O)[O:3][N:4]12
product: CC([CH:1]=[C:2]=O)[N:4]=[O:3]
bonds: broken C1-N4, C2-O3
reaction energy: +6.5 kcal/mol

reactant: C[C@H]1[C@H:1]2[C:2](=O)[O:3][N:4]12
product: CC1[CH:1]=[N:4]1.O=[C:2]=[O:3]
bonds: broken C1-C2, O3-N4
reaction energy: -37.4 kcal/mol

reactant: C[C@H:1]1[C@H]2C(=O)[O:2][N:3]21
product: C[C:1]1=[N:3]C1C(=O)[OH:2]
bonds: broken C1-H4, O2-N3; formed O2-H4
reaction energy: -40.9 kcal/mol

reactant: C[C@H]1N2OC(=[O:2])[C@@H:1]12
product: CC1N2OC([OH:2])=[C:1]12
bonds: broken C1-H3; formed O2-H3
reaction energy: +58.1 kcal/mol

reactant: C[C@H](C[CH:3]=[O:4])[C@H:1](C)C=[NH:2]
product: C[C@@H]1C[C@H:3]([OH:4])[NH:2]C=[C:1]1C
bonds: broken C1-H5; formed N2-C3, O4-H5
reaction energy: -11.2 kcal/mol

reactant: C[C@H](CC=O)[C@H:1](C)[CH:2]=[NH:3]
product: CC(CC=O)[CH2:1]C.[CH:2]#[N:3]
bonds: broken C1-C2, N3-H4; formed C1-H4
reaction energy: +9.1 kcal/mol

reactant: CC/C=C/C1=NC=[CH:1]C(C)[CH2:2]1
product: CC/C=C/C1=[CH:2]C(C)[CH2:1]C=N1
bonds: broken C2-H3; formed C1-H3
reaction energy: +1.6 kcal/mol

reactant: CC/C=C/[C:1]1=NC=[CH:2]C([CH3:3])C1
product: CC/C=C/[C@@H:1]1C[C@@H]2[C@H:2](C=N1)[CH2:3]2
bonds: broken C3-H4; formed C1-H4, C2-C3
reaction energy: +15.6 kcal/mol